Computed reactions, easiest found (gas phase, no zero-point energy; reactants and products apart)

CC(=S)C(C)(S)S
1. C[C@@]1(S)S[C@@]1(C)S; barrier 33 ± 1 kcal/mol, energy change 0 ± 1 kcal/mol
2. C[C@]1(S)S[C@@]1(C)S; barrier 39 ± 1 kcal/mol, energy change 0 ± 1 kcal/mol
3. CC(=S)C(C)=S.S; barrier 47 ± 1 kcal/mol, energy change +14 ± 1 kcal/mol
4. C=C(S)C(C)(S)S; barrier 60 ± 1 kcal/mol, energy change +5 ± 1 kcal/mol
5. C[C@@H]1SS[C@@]1(C)S; barrier 75 ± 2 kcal/mol, energy change -7 ± 1 kcal/mol

---

CCC1N[SiH2]1.NCN
1. CCC(NCN)[SiH2]N; barrier 42 ± 1 kcal/mol, energy change -43 ± 1 kcal/mol